Calculated reactions, lowest barriers found (gas phase, electronic energies; reactants and products apart; closed-shell steps only; from a machine-learned potential)

Start: CC(C)C1=CCCCC1O
* CC(C)[C@@]12CCCC[C@@H]1O2, barrier 67.5 ± 0.4 kcal/mol, energy change 7.7 ± 0.4 kcal/mol
* CC(C)C1=CCCC=C1.O, barrier 67.8 ± 0.5 kcal/mol, energy change 10.7 ± 0.4 kcal/mol  (loss of water)
* CC(C)C1(C=O)CCCC1, barrier 79.3 ± 0.4 kcal/mol, energy change -2.5 ± 0.4 kcal/mol
* C[C@@H]1C[C@]12CCCC[C@H]2O, barrier 83.1 ± 2.0 kcal/mol, energy change 6.9 ± 0.4 kcal/mol
* CC(C)/C=C/CCCC=O, barrier 84.9 ± 0.4 kcal/mol, energy change 12.9 ± 0.4 kcal/mol
* CCC/C=C(\C=O)C(C)C, barrier 91.9 ± 0.4 kcal/mol, energy change 9.1 ± 0.4 kcal/mol
* CC/C=C\C(=C\O)C(C)C, barrier 99.4 ± 2.0 kcal/mol, energy change 19.1 ± 0.4 kcal/mol

Start: C=C1CSC1(N)NC
* C=C(CS)/C(N)=N/C, barrier 10.6 ± 0.6 kcal/mol, energy change -11.7 ± 0.6 kcal/mol
* C=C(CS)C(=N)NC, barrier 15.1 ± 0.6 kcal/mol, energy change -10.2 ± 0.6 kcal/mol
* C=C=C.CNC(N)=S, barrier 65.1 ± 0.6 kcal/mol, energy change 12.9 ± 0.6 kcal/mol  (retro-[2+2] cycloaddition)

Start: B1=C[C]OC1.NNCC1=CC1
* C=BCC(=O)NNCC1=CC1, barrier 38.6 ± 2.1 kcal/mol, energy change -87.4 ± 0.8 kcal/mol

Start: C[C@@]1(Br)C(O)=C[C@@H]1S
* C/C(Br)=C(O)/C=C/S, barrier 34.8 ± 0.6 kcal/mol, energy change -5.5 ± 0.6 kcal/mol  (ring opening)
* C[C@@]1(Br)C(=[OH+])C[C@@H]1[S-], barrier 52.2 ± 0.6 kcal/mol, energy change 44.5 ± 2.1 kcal/mol  ([1,3] hydrogen shift)
* CC1(Br)C=CC1=O.S, barrier 62.7 ± 0.7 kcal/mol, energy change 10.0 ± 0.6 kcal/mol  (loss of hydrogen sulfide)
* CC(Br)/C(O)=C\C=S, barrier 66.6 ± 0.6 kcal/mol, energy change -10.8 ± 0.6 kcal/mol
* C[C@@]1(Br)[C@@H](O)[C@@H]2S[C@@H]21, barrier 66.9 ± 2.1 kcal/mol, energy change 2.8 ± 0.6 kcal/mol
* C[C@@]1(Br)C(=O)C[C@@H]1S, barrier 70.0 ± 0.6 kcal/mol, energy change -11.6 ± 0.6 kcal/mol
* Br.Cc1cscc1O, barrier 72.8 ± 2.2 kcal/mol, energy change -20.9 ± 0.6 kcal/mol  (loss of hydrogen bromide)
* C[C@H](Br)[C@@H](S)C=C=O, barrier 78.4 ± 0.6 kcal/mol, energy change -9.9 ± 0.6 kcal/mol